Calculated relative energies of isomers, eV (gas phase, no zero-point energy; best shapes found)

C=C1C=C(C)CC(C=O)C1  0.00
C=C1C[C@H]2C[C@@](C)(C1)C2=O  0.33 ± 0.02
C=C1C[C@]2(C)C[C@]2(C=O)C1  0.46 ± 0.02
C=CCC(=C)CC(C)=C=O  1.29 ± 0.02
C=C1C[C@H]2C[C@@]3(C)[C@@H]1[C@@]23O  1.35 ± 0.02
C=C1COC2=CCC2(C)C1  1.46 ± 0.02
C=C1CC2=C(O)C(C)(C1)C2  2.49 ± 0.02

N/C=N\C=[NH+]/[O-]  0.00
[O-][NH+]1CN=CN1  1.40 ± 0.02
C1=NCNON1  1.63 ± 0.02
[NH-]/C=N\C[NH+]=O  2.10 ± 0.02
C1=NC[NH2+]O[N-]1  2.84 ± 0.02

CC(P)/C(O)=N/CF  0.00
C/C(P)=C(\O)NCF  0.33 ± 0.02
CCPN([C]O)CF  1.29 ± 0.02

C=CC/C=C(\[O-])CO  0.00
C=CCCC(=O)C[O-]  0.52 ± 0.01
C=CCC/C([O-])=C\O  0.62 ± 0.01
[CH2-]/C=C/CC(=O)CO  0.85 ± 0.01
C=CCOCC(=C)[O-]  0.85 ± 0.01
C=COCC1([O-])CC1  1.69 ± 0.01

C=C/C=C\C(=C)OCC  0.00
C/C=C1/C=C(OCC)C1  0.29 ± 0.02
CC#C/C=C(\C)OCC  0.32 ± 0.02
C/C=C(\CC)C1CC1=O  0.36 ± 0.02
C=C(C=C=CC)OCC  0.54 ± 0.02

C/C(=C\[C@H](C)N)C(=O)[C@@H](O)F  0.00
CO[C@]1(/C=C/[C@H](C)N)O[C@H]1F  1.53 ± 0.03
COC(=C=C[C@H](C)N)[C@@H](O)F  1.59 ± 0.03
COC(=C=[C-][C@H](C)[NH3+])[C@@H](O)F  4.14 ± 0.03

C=CC(CC)C(=O)[SiH2]F  0.00
C=C(O/C=C/CC)[SiH2]F  0.54 ± 0.03
C=CO/C(=C/CC)[SiH2]F  0.55 ± 0.03

CC(C)C(=O)C(O)F  0.00
CCC(F)(C=O)OC  0.72 ± 0.02
C/C=C(\OC)C(O)F  0.99 ± 0.02

CC(C)=C/C(=C\Br)CCC=O  0.00
CC(C)=C=C(C=O)CCCBr  0.20 ± 0.03
CC(C)=C=C1CCCOC1Br  0.21 ± 0.03
C=CCC(=C=C(C)C)C(O)Br  0.80 ± 0.03

CSC1=CS/C1=C\N  0.00
CSC(=C=CN)C=S  0.59 ± 0.02
CSC1=CSC1[C]N  1.30 ± 0.02